Computed reactions, easiest found (gas phase, no zero-point energy; products apart; from a machine-learned potential, ±0.6 kcal/mol)

product, reaction energy, barrier (kcal/mol)

**C=C(CCl)C(C)(N)Cl**
C=C(CCl)C(C)=N.Cl	+14.4	18.1
C[C@@]1(CCl)N[C@]1(C)Cl	+10.8	79.1
C=C(Cl)C(=C)CCl.N	+18.9	79.8
C=CCCl.CC(=N)Cl	+17.9	106.9